Calculated reactions, lowest barriers found (gas phase, electronic energies; relative to separate molecules; from a machine-learned potential)

reactant: C#CC/C=C/C=O.O
product: C=C(O)C/C=C/C=O
barrier: 2.27 ± 0.01 eV
reaction energy: -1.36 ± 0.01 eV

reactant: C#CC/C=C/C=O.O
product: C#CCCC(O)C=O
barrier: 2.72 ± 0.01 eV
reaction energy: -0.54 ± 0.01 eV

reactant: CC/C=C/C=O.O
product: CCC(O)/C=C\O
barrier: 1.11 ± 0.01 eV
reaction energy: -0.19 ± 0.01 eV

reactant: CC/C=C/C=O.O
product: CCCC(O)C=O
barrier: 2.77 ± 0.01 eV
reaction energy: -0.40 ± 0.01 eV

reactant: O.O=C/C=C/c1ccc(C(F)(F)F)cc1
product: O=CCC(O)c1ccc(C(F)(F)F)cc1
barrier: 2.36 ± 0.05 eV
reaction energy: -0.41 ± 0.05 eV

reactant: O.O=C/C=C/c1ccc(C(F)(F)F)cc1
product: O=CC(O)Cc1ccc(C(F)(F)F)cc1
barrier: 2.72 ± 0.05 eV
reaction energy: -0.37 ± 0.05 eV